Isomers, calculated energies in kcal/mol (gas phase, electronic energies; best shapes found; ±0.5 kcal/mol)

isomer,energy
O=C=NC1=CC1Br,0.0
O=C(Br)N=C1C=C1,6.3
O/C(Br)=N\C1=C=C1,40.2
BrC1=NC2=CC2O1,41.4